Loss of acetone, calculated barrier (gas phase, electronic energies; closed-shell steps only; ±0.7 kcal/mol)

barrier in kcal/mol
CC(C)(O)C(C)(N)C(=S)C=S → C/C(N)=C(/S)C=S.CC(C)=O: 19
CC(C)(O)N1[C@H]2CC(=O)O[C@H]21 → CC(C)=O.O=C1C[C@@H]2N[C@@H]2O1: 48
CC(C)(O)C#CCO → C#CCO.CC(C)=O: 78
C=C(C(C)(C)O)C(C)(C)Cl → C=CC(C)(C)Cl.CC(C)=O: 85